Loss of chloride, calculated (gas phase, electronic energies; closed-shell steps only)

barrier in kJ/mol
N#CCC(=O)/C=C(\[O-])CCl>>N#CCC(=O)C1CC1=O.[Cl-]  163 ± 3
[O-]CC(Cl)Br>>BrC1CO1.[Cl-]  43 ± 2
CCC(=C=C(C)N)NCl>>CC[NH+]=C=C=C(C)N.[Cl-]  261 ± 3
[O-]CC(Br)CCl>>C=C(Br)CO.[Cl-]  124 ± 2
[O-]CC(Br)CCl>>C=CCOBr.[Cl-]  163 ± 9